Calculated reaction energies (electronic energies, gas phase; reactants and products apart; closed-shell steps only)

Start: CP/N=C(\C)N.C[C@]12O[C@H]1[C@H]2P
* CPN(CC(C)(O)C=P)C(C)=N, ΔE = -260 ± 4 kJ/mol

Start: O=NBN1CC1=S
* O=N[BH-]1SC2=[N+]1C2, ΔE = 95 ± 9 kJ/mol  (ring closure (ring of 4))
* S=C1CN1B1NO1, ΔE = -150 ± 9 kJ/mol
* O=N/B=N/CC=S, ΔE = -25 ± 9 kJ/mol

Start: C=NC(=S)OC.CC/C=C(\S)Br
* CCC(CNC(=S)OC)C(=S)Br, ΔE = -158 ± 4 kJ/mol  (addition)
* CC[C@H]1CN=C(OC)S[C@]1(S)Br, ΔE = -151 ± 4 kJ/mol  ([4+2] cycloaddition)
* C=N[C@](S)(OC)[C@@H](CC)C(=S)Br, ΔE = -34 ± 4 kJ/mol  (addition)
* CO/C(S)=N/CC(C)/C=C(\S)Br, ΔE = -90 ± 4 kJ/mol  (addition)

Start: C#CC1=P2(Cl)C=C12
* C#CC#C/C=P/Cl, ΔE = -152 ± 2 kJ/mol
* C#CC#C/C=P\Cl, ΔE = -156 ± 2 kJ/mol
* C#CC(C#C)=PCl, ΔE = -130 ± 2 kJ/mol
* ClP1#CC2=CC2=C1, ΔE = 92 ± 2 kJ/mol

Start: C=C(CC)N(CC)NC
* CCN1N(C)C1(C)CC, ΔE = 9 ± 3 kJ/mol

Start: O[C@H]1CC=C=N[C@]1(S)Cl
* N#C[C@H]1C[C@H](O)[C@@]1(S)Cl, ΔE = -166 ± 3 kJ/mol  ([1,3] shift of a group)
* N=C=CCC(O)C(=S)Cl, ΔE = -89 ± 3 kJ/mol
* C#C/N=C(\S)Cl.C=CO, ΔE = 64 ± 3 kJ/mol  (retro-[4+2] cycloaddition)